Isomers by computed energy, kcal/mol (electronic energies, gas phase; best shapes found; from a machine-learned potential, ±0.6 kcal/mol)

| isomer | energy |
|---|---|
| NC(S)(C=O)C=O | 0.0 |
| N/C(=C/O)SC=O | 1.0 |
| N[C@]1(C=O)S[C@H]1O | 2.0 |
| N=C(C=O)C(O)S | 4.1 |
| NC(=C=O)C(O)S | 13.1 |

| isomer | energy |
|---|---|
| N#CSc1cc(N)n[nH]1 | 0.0 |
| N#CSc1cc(N)[nH]n1 | 0.5 |
| N#CSC1=NNC(=N)C1 | 15.1 |
| N#CSc1cc(=N)[nH][nH]1 | 22.9 |
| N#CSc1cc([NH3+])n[n-]1 | 36.5 |
| N#CSC1=CC(=N)[NH2+][N-]1 | 40.5 |

| isomer | energy |
|---|---|
| CO/C=C(\C)C(=S)Br | 0.0 |
| COC1SC(Br)=C1C | 9.1 |
| C/C(=C(\S)Br)C1CO1 | 15.7 |
| C/C(=C(/S)Br)C1CO1 | 16.3 |

| isomer | energy |
|---|---|
| C=CC1=C(Cl)CN=C(N)C1 | 0.0 |
| C=CC1=C(Cl)CNC(=N)C1 | 4.6 |
| C=C/C(CC#N)=C(\Cl)CN | 15.9 |